Lowest calculated barriers found (gas phase, electronic energies; products apart; ±3 kJ/mol)

product, barrier, reaction energy (kJ/mol)

# C=C1NCC[C@@H]2O[C@]12O
C=C1NCCC(O)C1=O	137	-81
C[C@]12NCC[C@H](O1)C2=O	165	-24
C=C1NCC=CC1(O)O	265	-37
C=C1NCCCOC1=O	283	-66
CC1=C(O)OC=CCN1	283	+24
C=C[C@@H]1O[C@]1(O)C(C)=N	313	+38


# C=C(N)C(=C=CC)N(C)O
C/C=C1\C(=[N+](/C)[O-])C1(C)N	171	+65
C=C(N)C#CCC.C=NO	230	+47
C=C=N.CCC#CN(C)O	301	+164